Partners for N#CCCN=C=N: lowest calculated barriers found (gas phase, no zero-point energy; relative to separate molecules; ±3 kJ/mol)

barrier and reaction energy in kJ/mol
hydrogen chloride → N#CCCNC(=N)Cl   70   -79
vinyl alcohol → N#CCCNC(=N)CC=O   87   -131
hydroxyborane → N=C=NCC/C=N/BO   93   -115
pyrrole → N#CCCN(C#N)C1C=CNC1   124   +12
1,3-butadiene → N#CCCN1CC=CCC1=N   137   -163
water → N#CCCNC(=N)O   164   -93
methyl vinyl ether → COC(C)N=C=NCCC#N   169   -90
isoprene → C=CC(C)(C)N=C=CCN=C=N   191   +39
methanethiol → CSC(=N)CCN=C=N   209   -37
methanol → COC(=N)CCN=C=N   215   -44